Isomers, calculated energies in kJ/mol (gas phase, electronic energies; best shapes found; machine-learned potential)

isomer,energy
C=C[C@@]1(Cl)SC(=O)[C@H]1C,0
C=C[C@@]12OCC[C@]1(Cl)S2,52 ± 3
C/C=C1\OCC=C(Cl)S1,68 ± 3
C[C@@H]1C2=[S+][C-](Cl)[C@@H]1CO2,265 ± 9

isomer,energy
CC(=O)C(Cl)C(O)O,0
C/C(O)=C(\Cl)C(O)O,45 ± 2
C=C(O)C(Cl)C(O)O,46 ± 2

isomer,energy
C=C(CC=O)CCC,0
CCCC1=CCOC1,7 ± 1
C=CC(C=O)CCC,10 ± 1

isomer,energy
CC(=O)N1BCCOC1O,0
CC(=O)N1B[C@@H](C)O[C@@H]1O,4 ± 3
C=CBN(C(C)=O)C(O)O,42 ± 3
CC(=O)N(B1CC1)C(O)O,105 ± 3

isomer,energy
CCC(C)(F)C=O,0
CC(C)(C=O)CF,13 ± 2
CC1(C)[C@@H](O)[C@@H]1F,97 ± 2

isomer,energy
CB(Cl)C(C)=C(C)C,0
CB(C)C(Cl)=C(C)C,100 ± 2
CB(C)/C(C)=C(/C)Cl,108 ± 2